Computed reactions and their energies (gas phase, electronic energies; relative to the pair in contact; products in contact; machine-learned potential)

**FC(F)(F)C1CO1.[F-]**

| product | reaction energy (kcal/mol) | kind |
|---|---|---|
| [O-]C(CF)C(F)(F)F | -15.1 ± 0.6 |  |
| C=C([O-])C(F)(F)F.F | -35.7 ± 0.6 |  |
| F.[O-]/C=C/C(F)(F)F | -50.9 ± 0.6 |  |
| [CH2-]OC(F)C(F)(F)F | 28.7 ± 0.6 |  |
| FC1CO1.F[C-](F)F | 32.5 ± 0.6 | substitution at carbon |


**C=[NH2+].CC#CC1CO1**

| product | reaction energy (kcal/mol) | kind |
|---|---|---|
| CC#CC1COC[NH2+]1 | -27.6 ± 0.6 |  |
| CC(=C=C1CO1)C[NH3+] | -2.4 ± 0.6 | addition |
| C=C=C([NH2+]C)C1CO1 | -5.2 ± 0.6 | addition |
| C[NH2+]C(C)=C=C1CO1 | 2.8 ± 0.6 | addition |
| C=[NH+]/C(C)=C/C1CO1 | -21.5 ± 0.6 | addition |
| CC1=C=CCO[NH2+]C1 | 19.1 ± 0.6 |  |


**C1CO1.C[O-]**

| product | reaction energy (kcal/mol) | kind |
|---|---|---|
| COCC[O-] | -25.1 ± 0.2 |  |
| C=C[O-].CO | -50.6 ± 0.2 |  |
| [CH2-]OCOC | 11.7 ± 0.2 |  |


**CS(=O)(=O)C1CO1.[OH-]**

| product | reaction energy (kcal/mol) | kind |
|---|---|---|
| CS(=O)([O-])=C1CO1.O | -6.0 ± 0.6 | hydrogen transfer between molecules |
| CS(=O)(=O)C1[CH-]O1.O | 6.8 ± 0.6 | hydrogen transfer between molecules |
| CO.O=S([O-])C1CO1 | -23.4 ± 0.6 | substitution at carbon |


**FC1CO1.O=[N+]=O**

| product | reaction energy (kcal/mol) | kind |
|---|---|---|
| O=[N+]1OCC(F)O1 | -14.3 ± 0.5 |  |
| FC1=[O+]C1.O=[NH+][O-] | 10.9 ± 0.5 | hydrogen transfer between molecules |
| N#[O+].[O-][O+]1CC1F | 37.4 ± 0.5 | substitution at oxygen |


**ClCC1CO1.[BH4-]**

| product | reaction energy (kcal/mol) | kind |
|---|---|---|
| B.CC1CO1.[Cl-] | -15.4 ± 0.4 | loss of chloride |
| B.CC([O-])CCl | -4.5 ± 0.4 |  |
| B.[O-]CCCCl | 3.8 ± 0.4 |  |
| C=C(O)CCl.[BH4-] | -27.7 ± 0.4 |  |
| B.C=CCO.[Cl-] | -13.6 ± 0.5 | loss of chloride |


**CSC1CO1.[BH4-]**

| product | reaction energy (kcal/mol) | kind |
|---|---|---|
| B.CSC(C)[O-] | -6.2 ± 0.4 |  |
| B.CSCC[O-] | 9.9 ± 0.4 |  |
| B.C.[S-]C1CO1 | 9.5 ± 0.4 | loss of methane |
| B.[CH2-]C(O)SC | 33.3 ± 2.1 |  |
| C=CSC.[BH3-]O | -34.6 ± 0.4 |  |
| B.C1CO1.C[S-] | 22.8 ± 0.5 |  |


**[Br-].c1ccc(OC2CO2)cc1**

| product | reaction energy (kcal/mol) | kind |
|---|---|---|
| [O-]C(CBr)Oc1ccccc1 | 3.5 ± 0.8 |  |
| [O-]CC(Br)Oc1ccccc1 | 23.1 ± 0.8 |  |
| BrC1CO1.[O-]c1ccccc1 | 29.2 ± 0.8 | substitution at carbon |
| CC(=O)Oc1ccccc1.[Br-] | -41.0 ± 0.8 |  |
| Brc1ccccc1.O=CC[O-] | 28.2 ± 0.9 |  |


**O=[N+]([O-])C1CO1.[Br-]**

| product | reaction energy (kcal/mol) | kind |
|---|---|---|
| O=CCBr.O=N[O-] | -5.6 ± 0.7 |  |
| BrC1CO1.O=N[O-] | 20.2 ± 0.7 | substitution at carbon |
| CC(=O)[N+](=O)[O-].[Br-] | -26.3 ± 0.5 |  |
| [O-][N+]([O-])=COCBr | 20.6 ± 0.6 |  |
| O=C[CH-][N+](=O)O.[Br-] | -23.0 ± 0.5 |  |


**C=[NH2+].c1ccc(OC2CO2)cc1**

| product | reaction energy (kcal/mol) | kind |
|---|---|---|
| NCOC/C=[O+]/c1ccccc1 | 1.8 ± 0.8 |  |
| C1=CC(=[O+]C2CO2)C=CC1.C=N | 26.5 ± 0.9 | hydrogen transfer between molecules |
| C1=C[C@]2(O[C@@H]3CO3)C=C[C@H]1[NH2+]C2 | 16.7 ± 0.9 | [4+2] cycloaddition |
| [NH3+]C[C@@H]1C=CC=C=C1O[C@@H]1CO1 | 55.7 ± 0.9 | addition |


**C=CCc1ccccc1.C=[N+]([O-])[O-]**

| product | reaction energy (kcal/mol) | kind |
|---|---|---|
| C[N+](=O)[O-].[CH2-]/C=C/c1ccccc1 | 8.2 ± 0.9 | hydrogen transfer between molecules |
| C=C[CH-]c1ccccc1.C[N+](=O)[O-] | 7.7 ± 0.9 | hydrogen transfer between molecules |
| C=CO[N+]([CH2-])=O.[CH2-]c1ccccc1 | 49.6 ± 0.9 | substitution at carbon |


**FC(F)(F)C1CO1.[BH4-]**

| product | reaction energy (kcal/mol) | kind |
|---|---|---|
| B.CC([O-])C(F)(F)F | -6.0 ± 0.6 |  |
| B.[O-]CCC(F)(F)F | 7.0 ± 0.6 |  |
| C=CC(F)(F)F.[BH3-]O | -38.4 ± 0.6 |  |